Substituent effects on [R]C=CC=[OH+] (ring closure (ring of 4)), calculated (gas phase, electronic energies; lowest routes found; machine-learned potential)

R = fluoromethyl: [OH+]=C/C=C/CF → FCC1C=C[OH+]1

barrier, eV
CC(C)/C=C/C=[OH+] → CC(C)C1C=C[OH+]1: 1.68 ± 0.01
C[Si](C)(C)/C=C/C=[OH+] → C[Si](C)(C)C1C=C[OH+]1: 1.75 ± 0.03
OCC/C=C/C=[OH+] → OCCC1C=C[OH+]1: 1.75 ± 0.01
[OH+]=C/C=C/F → FC1C=C[OH+]1: 1.84 ± 0.02
[OH+]=C/C=C/CCl → ClCC1C=C[OH+]1: 1.88 ± 0.02
C/C=C/C=[OH+] → CC1C=C[OH+]1: 1.91 ± 0.01
[OH+]=C/C=C/CF → FCC1C=C[OH+]1: 1.92 ± 0.02
OB(O)/C=C/C=[OH+] → OB(O)C1C=C[OH+]1: 1.94 ± 0.02
CC/C=C/C=[OH+] → CCC1C=C[OH+]1: 2.00 ± 0.01
[OH+]=C/C=C/C(F)F → FC(F)C1C=C[OH+]1: 2.03 ± 0.02
N#CC/C=C/C=[OH+] → N#CCC1C=C[OH+]1: 2.08 ± 0.02
O=C/C=C/C=[OH+] → O=CC1C=C[OH+]1: 2.23 ± 0.01